Calculated reactions, lowest barriers found (gas phase, electronic energies; products apart; closed-shell steps only; ±0.6 kcal/mol)

{
  "reactant": "C=CCC(=O)C(=O)C=O",
  "reactions_kcal_mol": [
    {
      "product": "C=C/C=C1\\OC(O)C1=O",
      "barrier": 54.4,
      "reaction_energy": 8.0
    },
    {
      "product": "C=CCC(=O)[C]O.[C-]#[O+]",
      "barrier": 58.8,
      "reaction_energy": 48.2,
      "type": "loss of carbon monoxide"
    },
    {
      "product": "C=C/C=C1/OC1(O)C=O",
      "barrier": 63.9,
      "reaction_energy": 23.1
    }
  ]
}

* * *

{
  "reactant": "B[C@H]1C[C@@H]2CC[C@H]1O2",
  "reactions_kcal_mol": [
    {
      "product": "[BH2-]1[OH+][C@H]2CC=C[C@@H]1C2",
      "barrier": 78.8,
      "reaction_energy": -9.7
    },
    {
      "product": "B[C@H]1C=CCC[C@H]1O",
      "barrier": 79.2,
      "reaction_energy": 1.7
    },
    {
      "product": "B[C@H]1CC=CC[C@H]1O",
      "barrier": 81.1,
      "reaction_energy": 3.4
    },
    {
      "product": "BC1=COC(CC)C1",
      "barrier": 83.8,
      "reaction_energy": -3.2
    }
  ]
}